[3+2] cycloaddition, calculated barrier and reaction energy (electronic energies, gas phase; relative to the pair in contact)

(barrier, reaction energy; kJ/mol)
N#CCc1ccc(F)cc1.[N-]=[N+]=[N-]>>N#CCC1=C[C@H]2N=N[N-][C@@]2(F)C=C1  173 ± 4  +107 ± 4
N#CCc1cccs1.[N-]=[N+]=[N-]>>N#CC[C@]12N=N[N-][C@H]1C=CS2  147 ± 3  +53 ± 3
CC#N.[N-]=[N+]=[N-]>>Cc1nnn[n-]1  142 ± 2  -63 ± 2
C#CCCC#N.[N-]=[N+]=[N-]>>N#CCCc1c[n-]nn1  94 ± 3  -242 ± 3
N#CCc1cccs1.[N-]=[N+]=[N-]>>N#CC[C@]12[N-]N=N[C@H]1C=CS2  147 ± 3  +53 ± 3
C#CCCC#N.[N-]=[N+]=[N-]>>C#CCCc1nn[n-]n1  115 ± 3  -87 ± 3